Loss of carbon monoxide, calculated (electronic energies, gas phase; products apart; closed-shell steps only)

reaction energy, barrier in kcal/mol
COC(=O)[SiH2]Cl>>CO[SiH2]Cl.[C-]#[O+]  -16.1 ± 0.4  29.0 ± 0.4
CCC(=O)[SiH2]O>>CC[SiH2]O.[C-]#[O+]  -0.9 ± 0.4  46.9 ± 0.4
COC(=O)c1ccnc(C(=O)O)n1>>COC(=O)c1ccnc(O)n1.[C-]#[O+]  8.3 ± 0.9  78.4 ± 1.0
CCN(O)C(C)SN(C)C=O>>CCN(O)C(C)SNC.[C-]#[O+]  14.6 ± 0.8  82.1 ± 0.8
CCc1nccc(OC(C)=O)n1>>CCc1nccc(OC)n1.[C-]#[O+]  17.6 ± 0.8  98.0 ± 0.8
CC(=O)Oc1ncccn1>>COc1ncccn1.[C-]#[O+]  18.8 ± 0.7  108.7 ± 0.7